Lowest calculated barriers found (gas phase, no zero-point energy; reactants and products apart; closed-shell steps only; machine-learned potential)

reaction, barrier, reaction energy (kJ/mol)
CCC#COC1=CC1 -> C1=CC=1.CCC=C=O | 260 ± 1 | 21 ± 1
CCC#COC1=CC1 -> C=CC(=O)C#CCC | 264 ± 9 | -289 ± 1
CCC#COC1=CC1 -> C#CCC.O=C1C=C1 | 293 ± 2 | -61 ± 1
C/N=C1/NC1F.Cc1cc(=N)cns1 -> CC1=CC(=N)[C@H](N(C)C2=N[C@H]2F)NS1 | 83 ± 4 | -87 ± 4
C/N=C1/NC1F.Cc1cc(=N)cns1 -> CC1=CC(=N)C(N(C)C2=C(F)N2)NS1 | 282 ± 4 | 129 ± 4
C=COCNO.SC=C=C=CS -> CC(OCNO)C(=C=CS)C=S | 71 ± 4 | -141 ± 4
C=COCNO.SC=C=C=CS -> ONCO[C@H]1C[C@H](S)C#C[C@@H]1S | 138 ± 4 | -41 ± 4
C=COCNO.SC=C=C=CS -> ONCOCCC(=C=CS)C=S | 140 ± 4 | -143 ± 4
COC=C=C(O)C(C)Br -> CO/C=C/C(=O)C(C)Br | 164 ± 3 | -118 ± 3
COC=C=C(O)C(C)Br -> C#CC(=O)C(C)Br.CO | 190 ± 3 | 56 ± 3
COC=C=C(O)C(C)Br -> Br.C/C=C(/O)C#COC | 198 ± 3 | 119 ± 3
COC=C=C(O)C(C)Br -> Br.C=CC(O)=C=COC | 227 ± 3 | 81 ± 3
COC=C=C(O)C(C)Br -> C#C[C@H](O)[C@@H](C)Br.C=O | 231 ± 3 | 71 ± 3
COC=C=C(O)C(C)Br -> C/C(C=O)=C(\O)C(C)Br | 265 ± 3 | -159 ± 3
COC=C=C(O)C(C)Br -> CCBr.COC=C=C=O | 397 ± 3 | 32 ± 3
C=CC(N)=C=CC -> C/C=C1\CC=C1N | 141 ± 2 | -32 ± 2
C=CC(N)=C=CC -> C=CC1=C(N)C1C | 220 ± 2 | 59 ± 2
C=CC(N)=C=CC -> C=CC(=N)/C=C\C | 228 ± 2 | -64 ± 2
C=CC(N)=C=CC -> C=C/C=C(/N)C=C | 288 ± 2 | -67 ± 2
CC#CC(C)(C#N)CC -> C=C.CC#CC(C)=C=N | 284 ± 3 | 209 ± 3
CC#CC(C)(C#N)CC -> CC#CC1(C)CCC1=N | 431 ± 3 | 78 ± 3
CCN=C=C(C)CO -> C=C.CC(C#N)CO | 166 ± 3 | -17 ± 2
CCN=C=C(C)CO -> C=O.CC#CNCC | 189 ± 2 | 137 ± 2
CCN=C=C(C)CO -> C=O.CC=C=NCC | 266 ± 2 | 86 ± 2
CC1=NC(N)NOC1=O -> Cc1ncnoc1=O.N | 231 ± 3 | 24 ± 3
CC1=NC(N)NOC1=O -> C/C(=N/C(=N)N)C(=O)O | 274 ± 3 | -170 ± 3
CC1=NC(N)NOC1=O -> C/C(=N/C=N)C(=O)ON | 276 ± 3 | 53 ± 3
CC1=NC(N)NOC1=O -> CC(=N)C(=O)O/N=C\N | 278 ± 3 | -7 ± 3
CC1=NC(N)NOC1=O -> CC1=N[C@H](N)N2O[C@]12O | 297 ± 3 | 68 ± 3
CC1=NC(N)NOC1=O -> C=C1NC(N)NOC1=O | 300 ± 3 | 25 ± 3
CC1=NC(N)NOC1=O -> CC1=N[C@H]2NO[C@]1(O)N2 | 304 ± 3 | 66 ± 3